Isomers, calculated energies in kJ/mol (gas phase, electronic energies; best shapes found; from a machine-learned potential)

CC[N+](C)(C)CC(=O)O  0
C[N+]1(C)CCC(O)(O)C1  16 ± 3
CC[N+](C)(C)C(=O)CO  96 ± 3
CC[OH+]C(=O)CN(C)C  217 ± 3
CCN(C)CC(=O)[OH+]C  234 ± 3

C=C(C)[CH-][S+]1SC1C  0
CC1=C[C@H]1S[C@@H](C)S  38 ± 2
C[C-]1SC2C(C)C2[SH+]1  110 ± 2

C=CC(=C)C(=C)C(=O)Cl  0
C=CC=C=C(C)C(=O)Cl  31 ± 3
CC1=CC/1=C(\C)C(=O)Cl  79 ± 3
CC1=CC/1=C(/C)C(=O)Cl  82 ± 3
CCC(C(=O)Cl)=C1C=C1  113 ± 3
C=C(C(=O)Cl)C1=CC1C  119 ± 3

CC1=C(O)NC[C@H](C)[C@@H]1O  0
C[C@H]1C/C(=N\O)[C@@H](C)[C@H]1O  106 ± 3
CC1=C(NO)C[C@H](C)[C@@H]1O  159 ± 3
CCC/C(NO)=C(/C)C=O  179 ± 3
C=C(NO)/C(C)=C(/O)CC  217 ± 3

C1=C[B-]23SC2C[N+]3=C1  0
C=C1SB1/C=C/C=N  56 ± 2
C#C/C=N\CC[B-]#[S+]  65 ± 2
C1=CNCC2SB2C=1  126 ± 2
C1=C2CN2CC2SB12  152 ± 2
S=C1C[NH+]=CC2=C[BH-]12  190 ± 2
S=C1CNCC2=CB12  213 ± 2
C1=[S+][B-]2=CC2=CNC1  258 ± 9

C/C(=C\SC=C=O)OCN  0
C#COC1(C)CSNCO1  123 ± 3
C#COC(C)(C=S)OCN  163 ± 3